Calculated reactions (electronic energies, gas phase; relative to separate molecules; closed-shell steps only; from a machine-learned potential)

Reactant: O=C1CNC1S.SC1(S)CC1
Product: O[C@]1(SC2(S)CC2)CN[C@@H]1S
Barrier: 160 ± 3 kJ/mol

Reactant: O=C1CNC1S.SC1(S)CC1
Product: O=C(CNCS)SC1(S)CC1
Barrier: 201 ± 3 kJ/mol

Reactant: O=C1CNC1S.SC1(S)CC1
Product: CNC(S)C(=O)SC1(S)CC1
Barrier: 241 ± 3 kJ/mol

Reactant: N#CC/[O+]=C(\O)CC(N)=O
Product: [NH+]#CCOC(=O)CC(N)=O
Barrier: 97 ± 3 kJ/mol

Reactant: CCC(C)(C=O)C=O
Product: CC/C(C)=C/O.[C-]#[O+]
Barrier: 177 ± 1 kJ/mol

Reactant: CCC(C)(C=O)C=O
Product: C=O.CCC(C)=C=O
Barrier: 283 ± 1 kJ/mol

Reactant: CCC(C)(C=O)C=O
Product: C=C(C=O)CC.C=O
Barrier: 317 ± 2 kJ/mol

Reactant: CCC(C)(C=O)C=O
Product: C[C@H]1[C@@H](O)[C@]1(C)C=O
Barrier: 401 ± 8 kJ/mol

Reactant: CN(C)/C(O)=C\Cl
Product: C[NH+](C)/C([O-])=C\Cl
Barrier: 125 ± 2 kJ/mol

Reactant: CN(C)/C(O)=C\Cl
Product: CN(C)C(=O)CCl
Barrier: 142 ± 2 kJ/mol

Reactant: CN(C)/C(O)=C\Cl
Product: CN(C)C#CCl.O
Barrier: 335 ± 2 kJ/mol

Reactant: CN(C)/C(O)=C\Cl
Product: C/N=C(\O)C(C)Cl
Barrier: 347 ± 2 kJ/mol

Reactant: CN(C)/C(O)=C\Cl
Product: CN(C)/C(Cl)=C\O
Barrier: 350 ± 2 kJ/mol

Reactant: C#CC1CCC1.O=C(O)C1=CN1
Product: O=C(O)C1=NC1/C=C/C1CCC1
Barrier: 45 ± 4 kJ/mol

Reactant: C#CC1CCC1.O=C(O)C1=CN1
Product: O=C(O)C1(/C=C/C2CCC2)C=N1
Barrier: 46 ± 4 kJ/mol

Reactant: C#CC1CCC1.O=C(O)C1=CN1
Product: OC(O)(C=C=C1CCC1)C1=CN1
Barrier: 162 ± 4 kJ/mol

Reactant: COCN=C=O.CP1CC1C=O
Product: CO/C=N\C(=O)OCC1CP1C
Barrier: 165 ± 4 kJ/mol

Reactant: COCN=C=O.CP1CC1C=O
Product: CO/C=N\C(=O)[C@H](O)[C@H]1CP1C
Barrier: 212 ± 4 kJ/mol

Reactant: FC1NCNN1
Product: C1=NNCN1.F
Barrier: 130 ± 2 kJ/mol

Reactant: FC1NCNN1
Product: C1=NCNN1.F
Barrier: 133 ± 2 kJ/mol

Reactant: FC1NCNN1
Product: C=[NH+][NH-].N=CF
Barrier: 222 ± 2 kJ/mol

Reactant: FC1NCNN1
Product: C=NC(F)NN
Barrier: 270 ± 2 kJ/mol

Reactant: FC1NCNN1
Product: C=NNC(N)F
Barrier: 295 ± 2 kJ/mol

Reactant: FC1NCNN1
Product: NCN/N=C\F
Barrier: 301 ± 2 kJ/mol

Reactant: C[N+]1=C(O)C(CO)C[BH2-]1
Product: C[N+]([BH2-]CCCO)=C=O
Barrier: 344 ± 3 kJ/mol

Reactant: COC(OC)=C(Cl)[C@H]1N[C@@H]1C
Product: C/C=[NH+]/[CH-]C(Cl)=C(OC)OC
Barrier: 167 ± 3 kJ/mol

Reactant: COC(OC)=C(Cl)[C@H]1N[C@@H]1C
Product: COC(=O)[C@](C)(Cl)[C@H]1N[C@@H]1C
Barrier: 193 ± 9 kJ/mol

Reactant: COC(OC)=C(Cl)[C@H]1N[C@@H]1C
Product: C/C=[NH+]\[CH-]C(Cl)=C(OC)OC
Barrier: 198 ± 3 kJ/mol

Reactant: COC(OC)=C(Cl)[C@H]1N[C@@H]1C
Product: COC(OC)/C(Cl)=C\C(C)=N
Barrier: 210 ± 9 kJ/mol

Reactant: COC(OC)=C(Cl)[C@H]1N[C@@H]1C
Product: COC(OC)=C(Cl)/C=C(/C)N
Barrier: 242 ± 9 kJ/mol

Reactant: COC(OC)=C(Cl)[C@H]1N[C@@H]1C
Product: C=CC(N)C(Cl)=C(OC)OC
Barrier: 363 ± 3 kJ/mol

Reactant: CC(C=O)CC(=O)F
Product: C[C@H]1C=C(F)O[C@@H]1O
Barrier: 218 ± 3 kJ/mol

Reactant: CC(C=O)CC(=O)F
Product: C[C@H]1C=C(F)O[C@H]1O
Barrier: 219 ± 2 kJ/mol

Reactant: CC(C=O)CC(=O)F
Product: CC1=COC(O)(F)C1
Barrier: 232 ± 2 kJ/mol

Reactant: CC(C=O)CC(=O)F
Product: CC(C=O)/C=C(\O)F
Barrier: 238 ± 2 kJ/mol

Reactant: CC(C=O)CC(=O)F
Product: CC(C=O)C=C=O.F
Barrier: 268 ± 2 kJ/mol

Reactant: CC(C=O)CC(=O)F
Product: CC(C=O)/C=C(/O)F
Barrier: 330 ± 2 kJ/mol

Reactant: CC(C=O)CC(=O)F
Product: C=CCC(=O)F.C=O
Barrier: 340 ± 2 kJ/mol

Reactant: CC(C=O)CC(=O)F
Product: CC(C=O)CF.[C-]#[O+]
Barrier: 404 ± 2 kJ/mol

Reactant: C/C=C(Br)/C(S)=N\C
Product: C/C=C(\Br)C(=S)NC
Barrier: 111 ± 2 kJ/mol

Reactant: C/C(=C/C(=O)O)CN
Product: C/C(C=C(O)O)=C\N
Barrier: 170 ± 2 kJ/mol

Reactant: C/C(=C/C(=O)O)CN
Product: CC1=CC(O)(O)NC1
Barrier: 175 ± 2 kJ/mol

Reactant: C/C(=C/C(=O)O)CN
Product: CC1=CC(=O)NC1.O
Barrier: 182 ± 2 kJ/mol

Reactant: C/C(=C/C(=O)O)CN
Product: C/C(C=C=O)=C\N.O
Barrier: 266 ± 2 kJ/mol

Reactant: C/C(=C/C(=O)O)CN
Product: C=C(C)CN.O=C=O
Barrier: 290 ± 2 kJ/mol

Reactant: C/C(=C/C(=O)O)CN
Product: CC(=C=C(O)O)CN
Barrier: 330 ± 2 kJ/mol